Isomers, calculated energies in kJ/mol (gas phase, no zero-point energy; best shapes found; from a machine-learned potential, ±2 kJ/mol)

isomer,energy
CC1CCOP(S)O1,0
C[C@H]1C[C@H](O)P(S)O1,66
C[C@H]1C[C@@H](O)P(S)O1,67
CC(C)OP(S)C=O,116
CC(CC=O)OPS,125
CCC(C=O)OPS,132

---

isomer,energy
C=C1O[C@](C)(CO)[C@](N)(F)S1,0
CC(=S)OC(C)(CO)C(=N)F,4
C=C(S)OC(C)(CO)C(=N)F,77